Computed barriers for different R in [R]C=C with methanol (addition) (gas phase, no zero-point energy; relative to separate molecules; closed-shell steps only; lowest routes found; from a machine-learned potential)

R = trifluoromethoxy: C=COC(F)(F)F.CO → COCCOC(F)(F)F

R,barrier / eV,reaction energy / eV
methyl,2.44 ± 0.01,-0.71 ± 0.01
allyl,2.39 ± 0.01,-0.75 ± 0.01
2-thienyl,2.33 ± 0.03,-0.60 ± 0.03
cyclopropyl,2.47 ± 0.01,-0.68 ± 0.01
trifluoromethoxy,2.37 ± 0.03,-0.72 ± 0.03
chloro,2.35 ± 0.02,-0.76 ± 0.02
fluoro,2.59 ± 0.02,-0.67 ± 0.02